Reactions found by calculation (gas phase, electronic energies; relative to the pair in contact; products in contact; ±0.6 kcal/mol)

CC(=O)[O-:2].N#C[CH2:1]Br>>CC(=O)[OH:2].N#C[CH-:1]Br
broken C1–H3; formed H3–O2
barrier 9 kcal/mol, ΔE = 9 kcal/mol

CC(=O)[O-:3].N#C[CH2:1][Br:2]>>CC(=O)[O:3][CH2:1]C#N.[Br-:2]
broken C1–Br2; formed C1–O3
barrier 10 kcal/mol, ΔE = -16 kcal/mol

BrC[C:1]#[N:2].C[C:3](=O)[O-:4]>>C[C:3](=O)/[N:2]=[C:1](/CBr)[O-:4]
broken C3–O4; formed C1–O4, N2–C3
barrier 43 kcal/mol, ΔE = -4 kcal/mol

C[C:3]#[O+:4].Cl[c:2]1cc[c:1](CBr)cc1>>C[C:3]1=[O+:4][C@@:1]2(CBr)C=C[C@:2]1(Cl)C=C2
formed C1–O4, C2–C3
barrier 17 kcal/mol, ΔE = 15 kcal/mol

C[C:3]#[O+:4].Clc1c[cH:1]c(CBr)c[cH:2]1>>C[C:3]1=[O+:4][C@@H:2]2C=C(CBr)[C@H:1]1C=C2Cl
formed C1–C3, C2–O4
barrier 18 kcal/mol, ΔE = 10 kcal/mol

Clc1ccc(CBr)[cH:1]c1.[O+]#C[CH3:2]>>ClC1=C[CH2:1]C(CBr)=C[CH+]1.O=C=[CH2:2]
broken C2–H3; formed C1–H3
barrier 30 kcal/mol, ΔE = 29 kcal/mol

CC(C)[CH2:1][Br:2].[N-]=[N+]=[N-:3]>>CC(C)[CH2:1][N:3]=[N+]=[N-].[Br-:2]
broken C1–Br2; formed C1–N3
barrier 15 kcal/mol, ΔE = -17 kcal/mol

C[CH:3](C)[CH2:1][Br:2].[N-]=[N+]=[N-:4]>>C[C:3](C)=[CH2:1].[Br-:2].[N-]=[N+]=[NH:4]
broken C1–Br2, C3–H5; formed H5–N4
barrier 20 kcal/mol, ΔE = -4 kcal/mol

C#CC[CH2:1][Br:2].[N-]=[N+]=[N-:3]>>C#CC[CH2:1][N:3]=[N+]=[N-].[Br-:2]
broken C1–Br2; formed C1–N3
barrier 14 kcal/mol, ΔE = -18 kcal/mol

Br[CH2:1][Br:2].[N-]=[N+]=[N-:3]>>[Br-:2].[N-]=[N+]=[N:3][CH2:1]Br
broken C1–Br2; formed C1–N3
barrier 15 kcal/mol, ΔE = -23 kcal/mol

CC(C)(C)[CH2:1][Br:2].[BH4-:3]>>CC(C)(C)[CH3:1].[BH3:3].[Br-:2]
broken C1–Br2, B3–H4; formed C1–H4
barrier 19 kcal/mol, ΔE = -19 kcal/mol

C[C:3](C)([CH2:1][Br:2])[CH3:4].[BH4-:5]>>C[C:3](C)=[CH2:1].[BH3:5].[Br-:2].[CH4:4]
broken C1–Br2, C3–C4, B5–H6; formed C4–H6
barrier 56 kcal/mol, ΔE = 4 kcal/mol